Calculated reaction energies (gas phase, electronic energies; products apart; closed-shell steps only)

{
 "reactant": "O=CC(/C=C/B(O)O)OC(F)(F)F",
 "reactions_kcal_mol": [
  {
   "product": "O=C/C(CC=[B-](O)O)=[O+]\\C(F)(F)F",
   "reaction_energy": 57.1,
   "error": 2.2,
   "type": "[1,2] hydrogen shift"
  },
  {
   "product": "O=C(F)F.O=CC(F)/C=C/B(O)O",
   "reaction_energy": 13.2,
   "error": 0.9
  },
  {
   "product": "O/C=C(\\C=C\\B(O)O)OC(F)(F)F",
   "reaction_energy": 4.0,
   "error": 0.9,
   "type": "[1,3] hydrogen shift"
  },
  {
   "product": "O=CC=C=CB(O)O.OC(F)(F)F",
   "reaction_energy": 13.9,
   "error": 0.9
  },
  {
   "product": "O=C/C(=C/CB(O)O)OC(F)(F)F",
   "reaction_energy": -1.8,
   "error": 0.9,
   "type": "[1,3] hydrogen shift"
  }
 ]
}